Lowest calculated barriers found (electronic energies, gas phase; products apart; closed-shell steps only; machine-learned potential)

N=C(O)C(F)NO
→ NC(=O)C(F)NO: Ea = 149 ± 2 kJ/mol, energy change -57 ± 2 kJ/mol
→ F.N=C(O)/C=N/O: Ea = 220 ± 2 kJ/mol, energy change 3 ± 2 kJ/mol
→ N=C(O)C(=N)F.O: Ea = 259 ± 2 kJ/mol, energy change -126 ± 2 kJ/mol
→ N=C(O)O.N=CF: Ea = 275 ± 2 kJ/mol, energy change -119 ± 2 kJ/mol
→ N=C1ONC1F.O: Ea = 307 ± 2 kJ/mol, energy change 114 ± 2 kJ/mol
→ N=C(O)NC(O)F: Ea = 355 ± 2 kJ/mol, energy change -193 ± 2 kJ/mol

CCCOC(CC)N=C=O
→ CC/C=N/C(=O)OCCC: Ea = 196 ± 3 kJ/mol, energy change -1 ± 3 kJ/mol
→ C/C=C/OCCC.N#CO: Ea = 204 ± 3 kJ/mol, energy change 185 ± 3 kJ/mol
→ CC/C=N/C=O.CCC=O: Ea = 226 ± 3 kJ/mol, energy change 105 ± 3 kJ/mol
→ C=C.CCCO/C=N/C=O: Ea = 305 ± 3 kJ/mol, energy change 147 ± 3 kJ/mol
→ CC[C@H]1N=C(O)[C@H](CC)O1: Ea = 340 ± 3 kJ/mol, energy change -12 ± 3 kJ/mol
→ CCCOC1CCC(O)=N1: Ea = 347 ± 3 kJ/mol, energy change 7 ± 3 kJ/mol

CC(C)=S
→ C=C(C)S: Ea = 249 ± 1 kJ/mol, energy change 18 ± 1 kJ/mol
→ C=C1CS1.[H][H]: Ea = 439 ± 2 kJ/mol, energy change 199 ± 1 kJ/mol

CCC(=S)CO
→ CCC1(S)CO1: Ea = 211 ± 2 kJ/mol, energy change 66 ± 2 kJ/mol
→ CC/C(S)=C\O: Ea = 247 ± 2 kJ/mol, energy change 9 ± 2 kJ/mol
→ C/C=C(/S)CO: Ea = 261 ± 2 kJ/mol, energy change 24 ± 2 kJ/mol
→ CCC(=S)C=O.[H][H]: Ea = 405 ± 2 kJ/mol, energy change 115 ± 2 kJ/mol
→ C=O.CCC=S: Ea = 418 ± 2 kJ/mol, energy change 104 ± 2 kJ/mol

C#CC=C=C=N
→ C=C1C=C1C#N: Ea = 148 ± 2 kJ/mol, energy change -57 ± 2 kJ/mol
→ C1=CC#CNC=1: Ea = 184 ± 2 kJ/mol, energy change 108 ± 2 kJ/mol
→ C#C/C=C/C#N: Ea = 290 ± 2 kJ/mol, energy change -167 ± 2 kJ/mol

N#C/C(=C\O)C1CS1
→ N=C=C(C=O)C1CS1: Ea = 182 ± 2 kJ/mol, energy change 71 ± 2 kJ/mol
→ N#CC1=CCSC1O: Ea = 183 ± 2 kJ/mol, energy change -49 ± 2 kJ/mol
→ N#C/C(C=[OH+])=C/C[S-]: Ea = 196 ± 9 kJ/mol, energy change 171 ± 9 kJ/mol
→ N#C/C(C=O)=C\CS: Ea = 228 ± 2 kJ/mol, energy change -12 ± 2 kJ/mol
→ N#C/C(=C\O)CC=S: Ea = 232 ± 2 kJ/mol, energy change 11 ± 2 kJ/mol
→ C=C(S)/C(C#N)=C/O: Ea = 253 ± 9 kJ/mol, energy change -2 ± 2 kJ/mol

C[C@H](N)[C@]1(Cl)C[C@@H]1O
→ C/C(N)=C1/CC1O.Cl: Ea = 281 ± 2 kJ/mol, energy change 106 ± 2 kJ/mol
→ C[C@H](N)[C@@](C)(Cl)C=O: Ea = 304 ± 2 kJ/mol, energy change -71 ± 2 kJ/mol
→ C[C@H](N)[C@H](Cl)CC=O: Ea = 322 ± 2 kJ/mol, energy change -65 ± 2 kJ/mol
→ CC(N)C1(Cl)C=C1.O: Ea = 352 ± 2 kJ/mol, energy change 146 ± 2 kJ/mol

CS[C@H](C)S[C@H](C)F
→ C=CSC(C)SC.F: Ea = 230 ± 2 kJ/mol, energy change 59 ± 2 kJ/mol
→ CC(C)SSC(C)F: Ea = 401 ± 9 kJ/mol, energy change -43 ± 2 kJ/mol